Easiest calculated reactions found for O=C(F)C[N+](=O)[O-], by partner (gas phase, no zero-point energy; relative to separate molecules; products apart, ions in contact; ±0.03 eV)

hydrogen bromide: Br.O=C(F)/C=[N+](/[O-])O, barrier 1.08 eV, ΔE 0.43 eV
ethanol: CCOC(=O)C[N+](=O)[O-].F, barrier 1.14 eV, ΔE -0.62 eV
hydrogen fluoride: F.O=C(F)/C=[N+](/[O-])O, barrier 1.32 eV, ΔE 0.43 eV
water: O.O=C(F)/C=[N+](/[O-])O, barrier 1.37 eV, ΔE 0.43 eV
methanethiol: CSC(O)(F)C[N+](=O)[O-], barrier 1.48 eV, ΔE -0.42 eV
silane: F[SiH3].O=CC[N+](=O)[O-], barrier 1.53 eV, ΔE -1.48 eV
performic acid: O=C(F)/C=[N+](/[O-])O.O=COO, barrier 1.54 eV, ΔE 0.43 eV
trimethylamine: C[N+](C)(C)C1(F)CO1.O=N[O-], barrier 1.95 eV, ΔE 1.69 eV